Calculated reactions, lowest barriers found (gas phase, electronic energies; reactants and products apart; ±0.8 kcal/mol)

BC(C)(C)F.CS/C=C(\C)S

| product | barrier (kcal/mol) | reaction energy (kcal/mol) | kind |
|---|---|---|---|
| CSCC1(C)[SH+][BH-]1C(C)(C)F | 0.8 | -41.3 |  |
| C/C(S)=C\SCBC(C)C.F | 38.1 | -17.9 |  |